Loss of acetaldehyde, calculated (gas phase, no zero-point energy; products apart; closed-shell steps only; machine-learned potential)

(barrier, reaction energy; kJ/mol)
C=CCCC(C)ON=O>>C=CCCN=O.CC=O  269 ± 3  +48 ± 3
CC(CCCO)ON=O>>CC=O.O=NCCCO  259 ± 3  +45 ± 3
CO/C(C)=C(\C)C(C)O>>C/C=C(/C)OC.CC=O  288 ± 2  +55 ± 2
C=C(SC(C)O)C(=C)C(C)=O>>C=C(S)C(=C)C(C)=O.CC=O  215 ± 3  +54 ± 3
CC(CCN)ON=O>>CC=O.NCCN=O  262 ± 2  +48 ± 2
C=C[C@@](S)(C(=C)C)[C@@H](C)O>>C=C[C-]([SH2+])C(=C)C.CC=O  279 ± 3  +268 ± 3
CC(=O)C(O)(CN)N(C)C>>CC=O.CN(C)C(=O)CN  293 ± 3  +23 ± 3
C=C=C=NC(N)(O)OCC>>C=C=C/N=C(\N)O.CC=O  152 ± 3  -42 ± 3
CC[C@](C)([C@H](C)O)[C@@H](C)O>>CC=O.CC[C@@H](C)[C@@H](C)O  367 ± 2  +47 ± 2